Computed activation energies (gas phase, electronic energies; relative to separate molecules; closed-shell steps only; from a machine-learned potential)

product, barrier (kcal/mol)

Start: F[C@]1(Br)[C@H]2O[C@H]21
O=C/C=C(\F)Br	26 ± 1
FC1=COC1Br	42 ± 2
F[C@H]1[C@@H]2O[C@]12Br	67 ± 1

Start: N/C=C(/F)PF
F.N=CC(F)=P	38 ± 1  (loss of hydrogen fluoride)
N[C@H]1[C@H](F)P1F	50 ± 1
F.NC=C=PF	60 ± 1  (loss of hydrogen fluoride)
NC(F)C(F)=P	62 ± 1  ([1,3] shift of a group)
F.NC#CPF	70 ± 1  (loss of hydrogen fluoride)

Start: C=C(N)OC.O/C=N/CPS
COC(C)=N.O=CNCPS	9 ± 1

Start: CCCCCS.O=NCC#CO
CCCCCS/C(O)=C\CN=O	51 ± 2  (addition)

Start: C=C/C=C(/N)Cl.CC[C@H]1[C@@H]2ON12
C/C=C\[C@](N)(Cl)[C@]1(CC)[C@@H]2ON21	58 ± 1  (addition)

Start: CCC1SC=CCC1(C)C
C=CC=S.CCC=C(C)C	54 ± 1  (retro-[4+2] cycloaddition)
C/C=C/C(C)(C)CCC=S	59 ± 1
C/C=C\SC(CC)=C(C)C	90 ± 2
C=CCC(C)(C)C(=S)CC	94 ± 1
CC/C=C(\C)CC(C)C=S	101 ± 2